Isomers, calculated energies in kJ/mol (gas phase, no zero-point energy; best shapes found; from a machine-learned potential, ±3 kJ/mol)

isomer,energy
C/C=C(\C=N\CC)OC,0
C=C/C(=C\NCC)OC,25
C/C=[NH+]/[CH-]/C(=C\C)OC,107

---

isomer,energy
CCOCN(S)CNOC,0
CCON(CS)CNOC,95
CCO[NH+](C[S-])CNOC,171

---

isomer,energy
CC#CC1=CNC(F)C1=S,0
C=C=C=C1CNC(F)C1=S,76
FC1NCC(C2=C=C2)=C1S,199

---

isomer,energy
C=C(/C=C(/F)OC)CC=S,0
C=C1CC(=S)[C@@H]1[C@@H](F)OC,6
C=C1C[C@@H]2S[C@]12[C@@H](F)OC,18
CO[C@H](F)[C@H]1C(=S)[C@@H]2C[C@H]12,20